Substituent effects on [R]C=CC1CC1, computed (electronic energies, gas phase; closed-shell steps only; lowest routes found; from a machine-learned potential)

R = dimethylamino: CN(C)/C=C/C1CC1 → C=C(C)/C=C/N(C)C

| R | barrier (kJ/mol) | reaction energy (kJ/mol) |
|---|---|---|
| dimethylamino | 293 ± 9 | -55 ± 2 |
| 4-methylphenyl | 294 ± 9 | -55 ± 2 |
| propynyl | 297 ± 9 | -54 ± 1 |
| cyclopropyl | 298 ± 9 | -49 ± 1 |
| 4-cyanophenyl | 298 ± 9 | -54 ± 4 |
| H | 299 ± 8 | -47 ± 1 |
| methyl | 300 ± 8 | -49 ± 1 |
| bromo | 300 ± 9 | -47 ± 2 |
| cyclobutyl | 306 ± 9 | -53 ± 2 |